Isomers, calculated energies in kcal/mol (gas phase, no zero-point energy; best shapes found; machine-learned potential, ±0.6 kcal/mol)

CC/C(C=O)=C(\N)CF < CCC(C=O)C(=N)CF < CCC(=C/O)/C(N)=C/F < CC[C@@]1(C=O)[C@@H](N)[C@@H]1F < CCC1=COC1(N)CF
0.0, 6.4, 12.2, 20.2, 25.7

CNC(=O)C(=O)F < COC(=N)C(=O)F < COC1=NC1(O)F
0.0, 17.4, 59.0

NC(=O)Cc1ccncc1 < N=C(O)Cc1ccncc1 < N/C(O)=C\c1ccncc1 < O=C1C[C@@H]2C=CN=C[C@H]2N1 < N=C1CC2=CC=NCC2O1
0.0, 10.9, 18.5, 28.0, 37.9

CCc1cc(N)no1 < CCc1cc(=N)[nH]o1 < C/C=C1/C=C(N)NO1 < CC=C=C/C(N)=N\O < C/C=C1\C=C(N)[N-][OH+]1
0.0, 19.0, 28.9, 41.1, 71.0